Isomers by computed energy, kcal/mol (gas phase, no zero-point energy; best shapes found)

O=C1CNSN1 < OC1=NSNC1 < NC(=O)CN=S < OC1=CNSN1 < N=S=NCC=O
0, 3 ± 1, 11 ± 2, 22 ± 1, 29 ± 1

C=C/C=C/F < FC1C=CC1 < F[C@@H]1[C@H]2C[C@@H]12 < FCC1C=C1
0, 10 ± 1, 24 ± 1, 35 ± 1

C=CC(CC)=S=S < C=C=C(CC)SS < CCC1=C(C)S1=S
0, 13 ± 1, 22 ± 1

C=C(/C=C\P(C)C)S(C)=O < CP(C)C1C=C(S(C)=O)C1 < CP(C)O[S+](C)C1=C[CH-]C1 < CP(C)[C-]1C=C([S+](C)O)C1 < [CH2-][S+](O)C1=CC(P(C)C)C1 < C=S(=O)=C1CC(P(C)C)C1
0, 9 ± 1, 25 ± 1, 33 ± 1, 37 ± 1, 53 ± 1

C=C(/C=C/N(C)C)S(C)=O < CN(C)C1C=C(S(C)=O)C1 < [CH2-][S+](O)C1=CC(N(C)C)C1 < C=S(=O)=C1CC(N(C)C)C1
0, 16 ± 1, 44 ± 1, 60 ± 1

C1=CC2CCC2=C1 < C#CCC(=C)C=C < C#CCC1=CCC1 < C#C[C@H]1[C@H]2CC[C@@H]12 < C=C1CC12C=CC2
0, 15 ± 1, 25 ± 1, 29 ± 1, 32 ± 1